Calculated barriers (electronic energies, gas phase)

C#CC(=C)C(C)N(C)C
* C#C/C(C)=C\C.C=NC, activation energy 205 ± 3 kJ/mol
* C#C[C@@]1(C)C[C@@H]1N(C)C, activation energy 315 ± 9 kJ/mol
* C=C1CN(C)C(C)C1=C, activation energy 336 ± 3 kJ/mol
* C=C1/C(=C/C)C1N(C)C, activation energy 380 ± 3 kJ/mol
* C#C[C@@H]1CCN(C)[C@H]1C, activation energy 421 ± 3 kJ/mol